Calculated relative energies of isomers, kcal/mol (gas phase, no zero-point energy; best shapes found; from a machine-learned potential, ±0.6 kcal/mol)

isomer,energy
C=C(C)/N=C(\Cl)CC,0
C/C=C(/Cl)N=C(C)C,3
CCC1(Cl)CC(C)=N1,4
C=C(C)N/C(Cl)=C/C,8

---

isomer,energy
CC[SiH](C)C1=CCCC1,0
CCCC#C[SiH](C)CC,19
CC[SiH](C)C=C1CCC1,22
CCCC1=C[Si]1(C)CC,28
C#CCCC[SiH](C)CC,32
CC[Si@H](C)/C=C1\C[C@@H]1C,33
CCC/C=C1/C[SiH]1CC,43

---

isomer,energy
C/C=C/S[C@H](C)O[Si@H](C)O,0
CCC(=O)SC(C)O[SiH2]C,24
C[SiH2]O[C@H](C)[C@H](C)C(O)=S,27
C/C=C(\O)SC(C)O[SiH2]C,41

---

isomer,energy
CN1NCC=CC1=O,0
C/N=C(O)/C=C\C=N,2
C=NC(=O)/C=C\CN,4
C=NNCCC=C=O,29
CN1N2CC=CC12O,31
C[NH+]1NC=CC=C1[O-],31
C[N+]1=NCCC=C1[O-],32
CN1NCC=C=C1O,53